Computed reactions, easiest found (gas phase, electronic energies; reactants and products apart; closed-shell steps only; from a machine-learned potential, ±2 kJ/mol)

Reactions of CP(C)CC(C)(C)F

| product | reaction energy (kJ/mol) | barrier (kJ/mol) | kind |
|---|---|---|---|
| C=C(C)CP(C)C.F | 70 | 235 | loss of hydrogen fluoride |
| CC(C)=CP(C)C.F | 65 | 236 | loss of hydrogen fluoride |
| C=C(C)C.CP(C)F | 15 | 260 |  |
| C.C/P=C/C(C)(C)F | 110 | 408 | loss of methane |

Reactions of CC(CF)CP.COCC(C)=S

| product | reaction energy (kJ/mol) | barrier (kJ/mol) | kind |
|---|---|---|---|
| COC[C@@](C)(F)SC[C@@H](C)CP | -88 | 263 |  |
| C=C(COC)SCC(C)CP.F | -31 | 296 |  |